Lowest calculated barriers found (electronic energies, gas phase; reactants and products apart; closed-shell steps only)

**Br[C@@]12CCC[C@@H]1CC=N2**
  Br.C1=CC2CCCC2=N1   barrier 44 ± 1 kcal/mol, ΔE 25 ± 1 kcal/mol
  Br.C1=NC2=CCCC2C1   barrier 49 ± 1 kcal/mol, ΔE 25 ± 1 kcal/mol
  Br[C@@H]1C[C@H]2CCC=C2N1   barrier 69 ± 1 kcal/mol, ΔE 6 ± 1 kcal/mol
  CCCC1C=CN=C1Br   barrier 77 ± 1 kcal/mol, ΔE 17 ± 1 kcal/mol
  Br/C1=N/C=C\CCCC1   barrier 95 ± 1 kcal/mol, ΔE 16 ± 1 kcal/mol

**O/N=C/CC(O)O**
  O.O=CC/C=N/O   barrier 49 ± 1 kcal/mol, ΔE 13 ± 1 kcal/mol
  N#CCC(O)O.O   barrier 62 ± 1 kcal/mol, ΔE -31 ± 1 kcal/mol
  C/C=N/O.O=CO   barrier 82 ± 1 kcal/mol, ΔE 1 ± 1 kcal/mol

**C=CPC/N=C/OC**
  C=NC(CC=P)OC   barrier 31 ± 1 kcal/mol, ΔE 12 ± 1 kcal/mol
  C=C[P-]C/[NH+]=C/OC   barrier 48 ± 1 kcal/mol, ΔE 42 ± 1 kcal/mol
  CO[C@@H]1N=CP[C@@H]1C   barrier 65 ± 1 kcal/mol, ΔE -13 ± 1 kcal/mol
  CO/C=N/CC1CP1   barrier 72 ± 2 kcal/mol, ΔE -3 ± 1 kcal/mol

**C[C@@]1([SiH2]C=O)C[C@@H]1N**
  C[C@@]12C[C@@H]1N[C@@H](O)[SiH2]2   barrier 34 ± 1 kcal/mol, ΔE -4 ± 1 kcal/mol
  C[C@@]1([SiH3])C[C@@H]1N.[C-]#[O+]   barrier 46 ± 1 kcal/mol, ΔE 0 ± 1 kcal/mol
  C=C(CCN)[SiH2]C=O   barrier 63 ± 1 kcal/mol, ΔE -1 ± 1 kcal/mol
  C[C@@]1(/[SiH]=C/O)C[C@@H]1N   barrier 64 ± 1 kcal/mol, ΔE 27 ± 1 kcal/mol
  CC(C)(C=N)[SiH2]C=O   barrier 87 ± 1 kcal/mol, ΔE -9 ± 1 kcal/mol

**CC1(C)C[C@@H]1[C@@](C)(S)CN**
  C=C(CN)C1CC1(C)C.S   barrier 63 ± 1 kcal/mol, ΔE 18 ± 1 kcal/mol
  CC(C)=CCC(C)(S)CN   barrier 67 ± 2 kcal/mol, ΔE -9 ± 1 kcal/mol
  CC(=S)C1CC1(C)C.CN   barrier 72 ± 1 kcal/mol, ΔE 16 ± 1 kcal/mol
  C=C(C(C)C)C(C)(S)CN   barrier 74 ± 1 kcal/mol, ΔE -5 ± 1 kcal/mol
  C.CC1(C)CC1C(=S)CN   barrier 87 ± 2 kcal/mol, ΔE 10 ± 1 kcal/mol
  C=N.C[C@@H](S)[C@H]1CC1(C)C   barrier 102 ± 1 kcal/mol, ΔE 20 ± 1 kcal/mol
  CC1(C)C[C@@H]1C[C@](C)(N)S   barrier 118 ± 1 kcal/mol, ΔE -5 ± 1 kcal/mol

**CC(CN)(CN=O)OCC=O**
  C[C@@]1(CN)C=NO[C@@H](O)CO1   barrier 32 ± 1 kcal/mol, ΔE -17 ± 1 kcal/mol
  CC(/C=N/O)(CN)OCC=O   barrier 61 ± 1 kcal/mol, ΔE -17 ± 1 kcal/mol
  CC(/C=N\O)(CN)OCC=O   barrier 62 ± 1 kcal/mol, ΔE -14 ± 1 kcal/mol
  C=C=O.CC(O)(CN)CN=O   barrier 85 ± 1 kcal/mol, ΔE 9 ± 1 kcal/mol
  COC(C)(CN=O)CNC=O   barrier 97 ± 1 kcal/mol, ΔE -17 ± 1 kcal/mol
  C=N.CC(CN=O)OCC=O   barrier 109 ± 1 kcal/mol, ΔE 24 ± 1 kcal/mol

**C=N/C(C)=C(\C)CCN**
  C=C(CCN)/C(C)=N\C   barrier 38 ± 1 kcal/mol, ΔE -1 ± 1 kcal/mol
  CC1=NCC1(C)CCN   barrier 41 ± 1 kcal/mol, ΔE -1 ± 1 kcal/mol
  C=C/C(C)=C(\C)N=C.N   barrier 68 ± 1 kcal/mol, ΔE 9 ± 1 kcal/mol
  CC1=NCCC1CCN   barrier 75 ± 1 kcal/mol, ΔE -23 ± 1 kcal/mol
  C=N[C@@H](C)[C@]1(C)CCN1   barrier 80 ± 2 kcal/mol, ΔE 6 ± 1 kcal/mol

**C=C(Cl)C(=O)SP**
  C=C(Cl)C(=S)OP   barrier 30 ± 1 kcal/mol, ΔE 10 ± 1 kcal/mol
  CC1(Cl)PSC1=O   barrier 43 ± 2 kcal/mol, ΔE -15 ± 1 kcal/mol
  PSC1=C(Cl)CO1   barrier 59 ± 1 kcal/mol, ΔE 35 ± 1 kcal/mol
  C=C(SP)C(=O)Cl   barrier 81 ± 1 kcal/mol, ΔE -1 ± 1 kcal/mol

**C#CC(=O)C=C.O=C=C1N=N1**
  C#CC(=O)C1CC(=O)C2=NN21   barrier 13 ± 1 kcal/mol, ΔE -29 ± 1 kcal/mol
  C#CC(=O)C1CN2N=C2C1=O   barrier 15 ± 1 kcal/mol, ΔE -28 ± 1 kcal/mol
  C=CC(=O)C(=C=O)/C=N\C#N   barrier 15 ± 1 kcal/mol, ΔE -113 ± 1 kcal/mol
  C#CC1(C=C)ON2N=C2C1=O   barrier 30 ± 1 kcal/mol, ΔE 14 ± 1 kcal/mol

**CC1=C(F)OC1**
  C=C(C)C(=O)F   barrier 24 ± 1 kcal/mol, ΔE -42 ± 1 kcal/mol
  CC1[CH-][O+]=C1F   barrier 68 ± 1 kcal/mol, ΔE 43 ± 1 kcal/mol
  C=O.CC#CF   barrier 88 ± 1 kcal/mol, ΔE 38 ± 1 kcal/mol
  C/C(F)=C1\CO1   barrier 111 ± 1 kcal/mol, ΔE 12 ± 1 kcal/mol

**CN(C)C(C#CO)OO**
  C[NH+](C)C(C#C[O-])OO   barrier 39 ± 1 kcal/mol, ΔE -1 ± 1 kcal/mol

**CC1(C)N=C[C]O1**
  CC(C)=NC=C=O   barrier 12 ± 1 kcal/mol, ΔE -27 ± 1 kcal/mol
  [C-]#[O+].[CH]N=C(C)C   barrier 14 ± 1 kcal/mol, ΔE 2 ± 1 kcal/mol
  C[C@@]12C[C@@H](C=N1)O2   barrier 62 ± 1 kcal/mol, ΔE -9 ± 1 kcal/mol
  CC1(C)NC#CO1   barrier 88 ± 1 kcal/mol, ΔE 48 ± 1 kcal/mol